Calculated start, saddle point and product (gas phase, no zero-point energy; machine-learned potential, ±0.03 eV)

CC/C(C)=N/N=C=C(C)S → CC/C(C)=[NH+]/N=C=C(C)[S-] ([1,5] hydrogen shift)

Start (Å)
C -0.833 -2.303 -2.786
C -1.408 -1.555 -1.584
C -0.516 -0.429 -1.155
C -0.428 0.792 -2.020
N 0.116 -0.596 -0.052
N 0.980 0.489 0.254
C 1.157 0.731 1.449
C 1.438 1.108 2.675
C 0.664 2.163 3.409
S 2.856 0.366 3.440
H -1.505 -3.100 -3.097
H 0.128 -2.746 -2.532
H -0.684 -1.641 -3.639
H -1.531 -2.233 -0.743
H -2.390 -1.148 -1.838
H -0.774 0.576 -3.027
H -1.060 1.579 -1.608
H 0.589 1.173 -2.046
H 0.205 1.745 4.306
H -0.122 2.577 2.779
H 1.331 2.966 3.719
H 2.190 -0.381 4.332

Saddle point (Å), 1.28 eV above the start
C -0.346 -2.785 -1.729
C -0.853 -1.777 -0.697
C -0.272 -0.418 -0.929
C -0.641 0.379 -2.137
N 0.555 0.039 -0.071
N 1.250 1.248 -0.282
C 1.287 1.843 0.844
C 1.049 1.662 2.154
C 0.435 2.656 3.078
S 1.539 0.055 2.635
H -0.801 -3.758 -1.557
H 0.735 -2.895 -1.658
H -0.590 -2.475 -2.743
H -0.601 -2.103 0.311
H -1.941 -1.698 -0.764
H -1.227 -0.213 -2.834
H -1.224 1.248 -1.833
H 0.258 0.754 -2.623
H -0.373 2.186 3.637
H 0.053 3.515 2.527
H 1.173 3.009 3.799
H 0.939 -0.341 1.107

Product (Å), 1.01 eV from the start
C -0.398 -2.709 -1.595
C -1.076 -1.616 -0.767
C -0.437 -0.289 -1.010
C -0.544 0.401 -2.323
N 0.242 0.253 -0.069
N 1.009 1.446 -0.240
C 1.379 1.855 0.918
C 1.280 1.457 2.221
C 0.628 2.369 3.221
S 2.016 -0.009 2.671
H -0.911 -3.657 -1.447
H 0.641 -2.830 -1.292
H -0.420 -2.476 -2.657
H -1.026 -1.859 0.294
H -2.129 -1.538 -1.044
H -1.094 -0.209 -3.033
H -1.049 1.357 -2.193
H 0.452 0.625 -2.705
H -0.021 1.783 3.868
H 0.060 3.159 2.731
H 1.392 2.830 3.847
H 0.407 -0.210 0.841

Bond lengths, start to saddle to product (Å; atoms in order): S10-H22 1.34, 1.69, 2.45; N5-H22 4.85, 1.30, 1.03


S=C1C[C@H]2N[C@@]12CCl → [S-]C1=C(CCl)[NH+]=CC1 (ring opening)

Start (Å)
S -0.596 2.711 0.740
C 0.185 1.346 0.401
C 1.547 1.014 -0.218
C 1.012 -0.403 -0.424
N 0.757 -0.910 0.926
C -0.278 -0.063 0.269
C -1.691 -0.499 0.102
Cl -1.771 -2.155 -0.558
H 2.408 1.091 0.442
H 1.702 1.586 -1.129
H 1.152 -1.064 -1.264
H 0.412 -1.865 0.825
H -2.216 -0.505 1.053
H -2.210 0.158 -0.590

Saddle point (Å), 0.83 eV above the start
S -0.778 2.533 -0.218
C 0.128 1.176 0.054
C 1.644 1.003 -0.152
C 1.525 -0.437 -0.508
N 0.700 -1.005 0.571
C -0.352 -0.103 0.374
C -1.778 -0.487 0.502
Cl -2.099 -1.991 -0.415
H 2.195 1.160 0.776
H 2.015 1.646 -0.941
H 1.244 -0.700 -1.526
H 0.417 -1.966 0.417
H -2.040 -0.693 1.537
H -2.408 0.303 0.105

Product (Å), -1.03 eV from the start
S -0.763 2.663 0.183
C 0.020 1.206 0.026
C 1.488 1.012 -0.351
C 1.669 -0.464 -0.350
N 0.510 -0.992 -0.017
C -0.492 -0.075 0.217
C -1.849 -0.479 0.626
Cl -2.424 -1.899 -0.324
H 2.140 1.507 0.371
H 1.706 1.447 -1.327
H 2.521 -1.071 -0.601
H 0.331 -1.987 0.012
H -1.921 -0.783 1.668
H -2.522 0.354 0.444

Bond lengths, start to saddle to product (Å; atoms in order): C4-C6 1.50, 2.10, 2.27